Calculated start, saddle point and product (gas phase, no zero-point energy; machine-learned potential, ±0.7 kcal/mol)

CC#[O+].O=C=NCBr → CC(=O)N(C#[O+])CBr (addition)

Start (Å)
C 1.49 0.64 -0.93
N 0.32 -0.19 -1.13
C -0.25 -0.36 -2.20
O -0.89 -0.61 -3.13
Br 1.06 2.08 0.32
H 1.83 1.12 -1.84
H 2.28 0.07 -0.46
C -0.66 -0.73 1.78
C -1.48 0.13 0.97
O -2.21 0.77 0.42
H -0.41 -1.60 1.17
H -1.24 -1.01 2.66
H 0.24 -0.17 2.04

Saddle point (Å), 2.1 kcal/mol above the start
C 1.36 0.67 -0.67
N 0.05 0.08 -0.95
C -0.51 0.18 -2.05
O -1.13 0.20 -3.01
Br 1.16 2.26 0.40
H 1.87 0.95 -1.59
H 1.95 -0.04 -0.11
C -0.41 -0.86 1.56
C -1.29 -0.31 0.53
O -2.32 -0.02 0.17
H 0.08 -1.74 1.15
H -1.04 -1.11 2.41
H 0.33 -0.11 1.83

Product (Å), -0.9 kcal/mol from the start
C 1.29 0.59 -0.62
N -0.11 0.16 -0.82
C -0.73 0.49 -1.88
O -1.29 0.75 -2.82
Br 1.38 2.27 0.30
H 1.77 0.69 -1.59
H 1.79 -0.17 -0.03
C -0.33 -0.83 1.51
C -1.05 -0.47 0.27
O -2.17 -0.58 -0.06
H 0.41 -1.61 1.29
H -1.06 -1.21 2.21
H 0.18 0.04 1.92

Bond lengths, start to saddle to product (Å; atoms in order): N2–C9 2.79, 2.03, 1.56


[N-]=[N+]=N/C=C/c1ccc(Cl)cc1 → Clc1ccc(C2C=N2)cc1.N#N (loss of nitrogen)

Start (Å)
C -1.42 -0.29 -0.21
C -1.93 0.67 -0.99
N -3.30 0.67 -1.31
N -3.68 1.61 -2.02
N -4.16 2.41 -2.66
C -0.02 -0.40 0.19
C 0.31 -1.23 1.26
C 1.62 -1.36 1.71
C 2.62 -0.65 1.06
Cl 4.26 -0.80 1.60
C 2.32 0.18 -0.02
C 1.01 0.30 -0.44
H -2.11 -1.03 0.19
H -1.33 1.48 -1.40
H -0.48 -1.78 1.77
H 1.86 -2.01 2.54
H 3.12 0.71 -0.51
H 0.80 0.92 -1.30

Saddle point (Å), 30.1 kcal/mol above the start
C -1.42 -0.16 -0.08
C -1.89 0.77 -0.97
N -3.04 0.43 -1.56
N -3.82 1.81 -2.07
N -4.39 2.28 -2.89
C -0.03 -0.36 0.25
C 0.30 -1.23 1.31
C 1.62 -1.40 1.71
C 2.63 -0.72 1.05
Cl 4.27 -0.94 1.54
C 2.34 0.13 -0.02
C 1.02 0.29 -0.42
H -2.15 -0.84 0.34
H -1.30 1.62 -1.31
H -0.49 -1.75 1.83
H 1.86 -2.06 2.53
H 3.14 0.63 -0.54
H 0.81 0.92 -1.27

Product (Å), -26.6 kcal/mol from the start
C -1.65 -0.12 0.15
C -2.07 1.13 -0.44
N -2.06 0.22 -1.30
N -2.48 2.79 -3.20
N -2.92 2.63 -4.19
C -0.23 -0.43 0.41
C 0.11 -1.28 1.46
C 1.44 -1.58 1.74
C 2.44 -1.02 0.95
Cl 4.10 -1.39 1.28
C 2.13 -0.18 -0.11
C 0.79 0.12 -0.37
H -2.37 -0.71 0.70
H -2.25 2.19 -0.38
H -0.67 -1.71 2.07
H 1.70 -2.24 2.56
H 2.92 0.24 -0.71
H 0.55 0.76 -1.20

Changing bonds at start, saddle and product (Å; atoms numbered as listed): N3–N4 1.24, 1.66, 3.22; C1–N3 2.38, 2.27, 1.55